Easiest reactions found, calculated (gas phase, no zero-point energy; reactants and products apart; closed-shell steps only)

Reactant: CC(NS)SN.N#COCO
Product: CC(NS)SNC(=N)OCO
Barrier: 38 ± 1 kcal/mol
Reaction energy: -32 ± 1 kcal/mol

Reactant: CC(NS)SN.N#COCO
Product: CC(SN)N(S)C(=N)OCO
Barrier: 48 ± 1 kcal/mol
Reaction energy: -25 ± 1 kcal/mol

Reactant: O[C@]1(F)OC[C@]1(Cl)C(F)(F)Cl
Product: F.O=C1OCC1(Cl)C(F)(F)Cl
Barrier: 38 ± 1 kcal/mol
Reaction energy: -2 ± 1 kcal/mol

Reactant: O[C@]1(F)OC[C@]1(Cl)C(F)(F)Cl
Product: O=C(F)C(Cl)(CO)C(F)(F)Cl
Barrier: 43 ± 1 kcal/mol
Reaction energy: -13 ± 1 kcal/mol

Reactant: O[C@]1(F)OC[C@]1(Cl)C(F)(F)Cl
Product: C=C(Cl)C(F)(F)Cl.O=C(O)F
Barrier: 53 ± 1 kcal/mol
Reaction energy: -10 ± 1 kcal/mol

Reactant: O[C@]1(F)OC[C@]1(Cl)C(F)(F)Cl
Product: C=O.O/C(F)=C(/Cl)C(F)(F)Cl
Barrier: 67 ± 1 kcal/mol
Reaction energy: 25 ± 1 kcal/mol

Reactant: O[C@]1(F)OC[C@]1(Cl)C(F)(F)Cl
Product: OC1(F)OCC(Cl)(Cl)C1(F)F
Barrier: 75 ± 1 kcal/mol
Reaction energy: -12 ± 1 kcal/mol

Reactant: F[C@H]1CCB2C[C@H]21
Product: FC1C=CBCC1
Barrier: 36 ± 1 kcal/mol
Reaction energy: -28 ± 1 kcal/mol

Reactant: F[C@H]1CCB2C[C@H]21
Product: FB1CC=CCC1
Barrier: 45 ± 1 kcal/mol
Reaction energy: -76 ± 1 kcal/mol

Reactant: F[C@H]1CCB2C[C@H]21
Product: C1=CC2CB2C1.F
Barrier: 58 ± 1 kcal/mol
Reaction energy: 16 ± 1 kcal/mol

Reactant: F[C@H]1CCB2C[C@H]21
Product: FCB1C=CCC1
Barrier: 58 ± 1 kcal/mol
Reaction energy: -31 ± 1 kcal/mol

Reactant: F[C@H]1CCB2C[C@H]21
Product: FC1CC=BCC1
Barrier: 58 ± 1 kcal/mol
Reaction energy: 1 ± 1 kcal/mol

Reactant: F[C@H]1CCB2C[C@H]21
Product: C=C1BCCC1F
Barrier: 67 ± 1 kcal/mol
Reaction energy: -21 ± 1 kcal/mol

Reactant: CC(=N)CN=O.Oc1ccoc1
Product: C[C@](N)(CN=O)[C@@H]1OC=CC1=O
Barrier: 14 ± 1 kcal/mol
Reaction energy: -27 ± 1 kcal/mol

Reactant: CC(=N)CN=O.Oc1ccoc1
Product: C/C(=C\N=O)NC1COC=C1O
Barrier: 36 ± 1 kcal/mol
Reaction energy: -11 ± 1 kcal/mol

Reactant: CC(=N)CN=O.Oc1ccoc1
Product: C/C(CN=O)=N/C1CC(O)=CO1
Barrier: 57 ± 1 kcal/mol
Reaction energy: -2 ± 1 kcal/mol

Reactant: BrCN1NC2=C1S2
Product: [S-]C1=C=[NH+]N1CBr
Barrier: 1 ± 1 kcal/mol
Reaction energy: -40 ± 1 kcal/mol

Reactant: BrCN1NC2=C1S2
Product: [S-]C1=C=[N+](CBr)N1
Barrier: 7 ± 1 kcal/mol
Reaction energy: -35 ± 1 kcal/mol

Reactant: C=CO[C@H](C)[C@](C)(F)COC
Product: C=CC(C)(F)COC.CC=O
Barrier: 52 ± 1 kcal/mol
Reaction energy: 9 ± 1 kcal/mol

Reactant: C=CO[C@H](C)[C@](C)(F)COC
Product: C.C=CO[C@H](C)[C@](C)(F)C=O
Barrier: 90 ± 2 kcal/mol
Reaction energy: 2 ± 1 kcal/mol

Reactant: C/C(N)=C(\CN)C(O)C=O
Product: CC(=N)/C(=C\C=O)CN.O
Barrier: 42 ± 1 kcal/mol
Reaction energy: 13 ± 1 kcal/mol

Reactant: C/C(N)=C(\CN)C(O)C=O
Product: CC(=N)/C(=C/C=O)CN.O
Barrier: 43 ± 1 kcal/mol
Reaction energy: 11 ± 1 kcal/mol

Reactant: C/C(N)=C(\CN)C(O)C=O
Product: CC(=N)[C@H](CN)[C@H](O)C=O
Barrier: 70 ± 1 kcal/mol
Reaction energy: -2 ± 1 kcal/mol

Reactant: C/C(N)=C(\CN)C(O)C=O
Product: C=C([NH3+])[C-](CN)C(O)C=O
Barrier: 75 ± 1 kcal/mol
Reaction energy: 50 ± 1 kcal/mol

Reactant: C1=CC=NN=1.N#CB1CC1
Product: C=C[BH-](C#N)n1ccc#[n+]1
Barrier: 44 ± 1 kcal/mol
Reaction energy: -35 ± 1 kcal/mol

Reactant: CCC(CO)(CC#N)SC
Product: CCC1(SC)COC(=N)C1
Barrier: 64 ± 1 kcal/mol
Reaction energy: -4 ± 1 kcal/mol

Reactant: CCC(CO)(CC#N)SC
Product: C=C=N.CC/C(=C/O)SC
Barrier: 73 ± 1 kcal/mol
Reaction energy: 41 ± 1 kcal/mol

Reactant: CCC(CO)(CC#N)SC
Product: CCC1(SC)C[C]NOC1
Barrier: 84 ± 1 kcal/mol
Reaction energy: 70 ± 1 kcal/mol

Reactant: CCC(CO)(CC#N)SC
Product: CS[C@]1(CO)C[C]N[C@@H]1C
Barrier: 88 ± 1 kcal/mol
Reaction energy: 37 ± 1 kcal/mol

Reactant: CCC(CO)(CC#N)SC
Product: C=O.CCC(CC#N)SC
Barrier: 91 ± 1 kcal/mol
Reaction energy: 20 ± 1 kcal/mol

Reactant: CCC(CO)(CC#N)SC
Product: CS[C@]1(CO)CC(=N)[C@@H]1C
Barrier: 100 ± 1 kcal/mol
Reaction energy: 17 ± 1 kcal/mol

Reactant: CC1=NC[C@H](C(C)(C)P)[C@@H]1Br
Product: C[C@@H]1[C@@H](Br)[C@@H]2CN1PC2(C)C
Barrier: 61 ± 2 kcal/mol
Reaction energy: -4 ± 1 kcal/mol

Reactant: CC1=NC[C@H](C(C)(C)P)[C@@H]1Br
Product: CC1(Br)C=C(C(C)(C)P)CN1
Barrier: 86 ± 1 kcal/mol
Reaction energy: -1 ± 1 kcal/mol

Reactant: CC1=NC[C@H](C(C)(C)P)[C@@H]1Br
Product: C.CC(=P)[C@H]1CN=C(C)[C@H]1Br
Barrier: 86 ± 2 kcal/mol
Reaction energy: 15 ± 1 kcal/mol

Reactant: CC1=NC[C@H](C(C)(C)P)[C@@H]1Br
Product: CC(C)=P.CC1=NCCC1Br
Barrier: 88 ± 1 kcal/mol
Reaction energy: 17 ± 1 kcal/mol

Reactant: CC1=NC[C@H](C(C)(C)P)[C@@H]1Br
Product: C=N/C(C)=C(/Br)CC(C)(C)P
Barrier: 98 ± 1 kcal/mol
Reaction energy: 21 ± 1 kcal/mol

Reactant: CC1=NC[C@H](C(C)(C)P)[C@@H]1Br
Product: CC(=C/Br)/N=C\CC(C)(C)P
Barrier: 104 ± 1 kcal/mol
Reaction energy: 19 ± 1 kcal/mol

Reactant: C=C(O)C(O)C/C(S)=C/C
Product: C[C@H]1C(=S)C[C@@H](O)[C@]1(C)O
Barrier: 37 ± 1 kcal/mol
Reaction energy: -18 ± 1 kcal/mol

Reactant: C=C(O)C(O)C/C(S)=C/C
Product: C/C=C1/C[C@H](O)[C@](C)(O)S1
Barrier: 39 ± 1 kcal/mol
Reaction energy: -21 ± 1 kcal/mol

Reactant: C=C(O)C(O)C/C(S)=C/C
Product: C=C(O)C=O.C=C(S)CC
Barrier: 45 ± 1 kcal/mol
Reaction energy: 13 ± 1 kcal/mol

Reactant: C=C(O)C(O)C/C(S)=C/C
Product: C[C@H]1CC(=O)[C@H](O)C[C@@H]1S
Barrier: 48 ± 1 kcal/mol
Reaction energy: -30 ± 1 kcal/mol

Reactant: C=C(O)C(O)C/C(S)=C/C
Product: C=C1O[C@](S)(CC)C[C@@H]1O
Barrier: 49 ± 1 kcal/mol
Reaction energy: -8 ± 1 kcal/mol

Reactant: C=C(O)C(O)C/C(S)=C/C
Product: C[C@H]1C[C@H](O)[C@H](O)CC1=S
Barrier: 54 ± 1 kcal/mol
Reaction energy: -20 ± 1 kcal/mol

Reactant: C=C(O)C(O)C/C(S)=C/C
Product: C=C(O)/C=C/C(S)=C/C.O
Barrier: 69 ± 1 kcal/mol
Reaction energy: 8 ± 1 kcal/mol

Reactant: C=C(O)C(O)C/C(S)=C/C
Product: C=C(O)[C@H]1C[C@H](S)[C@@H](C)O1
Barrier: 73 ± 1 kcal/mol
Reaction energy: -8 ± 1 kcal/mol

Reactant: C=C(O)C(O)C/C(S)=C/C
Product: C=C(O)C(O)C=C=CC.S
Barrier: 86 ± 1 kcal/mol
Reaction energy: 37 ± 1 kcal/mol

Reactant: C=C(O)C(O)C/C(S)=C/C
Product: C/C=C(\S)CCO.C=C=O
Barrier: 103 ± 1 kcal/mol
Reaction energy: 20 ± 1 kcal/mol

Reactant: C=C(NC)C(N=N)SCO
Product: CN/C(C)=C\SCO.N#N
Barrier: 11 ± 1 kcal/mol
Reaction energy: -55 ± 1 kcal/mol

Reactant: C=C(NC)C(N=N)SCO
Product: CN/C(C)=C/SCO.N#N
Barrier: 20 ± 1 kcal/mol
Reaction energy: -53 ± 1 kcal/mol

Reactant: C=C(NC)C(N=N)SCO
Product: CN/C(C)=C\N=N.OC=S
Barrier: 44 ± 1 kcal/mol
Reaction energy: 1 ± 1 kcal/mol

Reactant: C=C(NC)C(N=N)SCO
Product: C=C(/C=N/N)NC.OC=S
Barrier: 46 ± 1 kcal/mol
Reaction energy: -1 ± 1 kcal/mol

Reactant: C=C(NC)C(N=N)SCO
Product: C=C(NC)C(S)N=N.C=O
Barrier: 55 ± 1 kcal/mol
Reaction energy: 21 ± 1 kcal/mol